Calculated reactions (gas phase, electronic energies; products in contact; ±0.5 kcal/mol)

CC(=O)/[O+]=C\C=[C:1](/C)O[CH2:2][O:3][CH3:4]>>CC(=O)O/C=C/[CH:1](C)[O+]=[CH2:2].[O:3]=[CH2:4]
broken C2–O3, C4–H5; formed C1–H5
reaction energy +27 kcal/mol   barrier 44 kcal/mol

COCO/C(C)=[CH:1]/C=[O+:2]\[C:3](=O)[CH3:4]>>COC/[O+]=C(/C)[CH2:1]C=[O:2].O=[C:3]=[CH2:4]
broken O2–C3, C4–H5; formed C1–H5
reaction energy +34 kcal/mol   barrier 49 kcal/mol